Calculated reactions and barriers (gas phase, no zero-point energy; products apart)

reactant: C[C@@]1(C=C=N)C(=N)[C@@:1](C)([OH:2])[S:3]1
product: CC(C=C=N)(C(=N)[C:1](C)=[O:2])[SH:3]
bonds: broken C1–S3, O2–H4; formed S3–H4
barrier: 178 ± 3 kJ/mol
reaction energy: -8 ± 3 kJ/mol

reactant: C[C@]1(O)C(=N)[C@@:2](C=C=N)([CH3:3])[S:1]1
product: CC(O)(C(=N)[C:2](C=C=N)=[CH2:3])[SH:1]
bonds: broken S1–C2, C3–H4; formed S1–H4
barrier: 180 ± 9 kJ/mol
reaction energy: 22 ± 3 kJ/mol

reactant: C[C@@]1(C=C=N)S[C@@:1](C)([OH:2])[C:3]1=[NH:4]
product: CC(C=C=N)(S[C:1]C)[C:3]#[N:4].[OH2:2]
bonds: broken C1–O2, C1–C3, N4–H5; formed O2–H5
barrier: 313 ± 3 kJ/mol
reaction energy: 223 ± 3 kJ/mol

reactant: C[C@@]1(O)S[C@:1](C=C=[NH:3])([CH3:2])C1=N
product: CC1(O)S/[C:1](=C/C#[N:3])C1=N.[CH4:2]
bonds: broken C1–C2, N3–H4; formed C2–H4
barrier: 351 ± 3 kJ/mol
reaction energy: -29 ± 3 kJ/mol

reactant: C[C@@]1(C=C=N)S[C@@:2]([CH3:1])([OH:3])C1=N
product: CC1(C=C=N)S[C:2](=[O:3])C1=N.[CH4:1]
bonds: broken C1–C2, O3–H4; formed C1–H4
barrier: 368 ± 3 kJ/mol
reaction energy: 24 ± 3 kJ/mol